Loss of hydrogen: 6 computed examples (electronic energies, gas phase; products apart; closed-shell steps only; machine-learned potential)

(reaction energy, barrier; kJ/mol)
CC(F)/C(Cl)=C\S>>C/C(F)=C(/Cl)C=S.[H][H]  134 ± 2  239 ± 2
CCOCBO>>CC1OCB1O.[H][H]  147 ± 2  281 ± 2
CC(F)C=C=N>>C/C(F)=C\C#N.[H][H]  30 ± 2  283 ± 2
O[C@@H](Cl)[SiH2][C@@H](O)CF>>O[C@@H](CF)[Si@H]1O[C@H]1Cl.[H][H]  112 ± 2  291 ± 2
C/C(N)=C(/[SiH3])P>>CC(=N)C([SiH3])=P.[H][H]  136 ± 2  350 ± 2
[BH2-]1C[NH2+]1>>[BH-]1=C[NH2+]1.[H][H]  233 ± 1  382 ± 1